Isomers, calculated energies in kcal/mol (gas phase, no zero-point energy; best shapes found; ±0.6 kcal/mol)

| isomer | energy |
|---|---|
| CC1[NH+]=CC=C1C(C)(C)C | 0 |
| CC1=[NH+]C=CC1C(C)(C)C | 3 |
| CC1=CC(CC(C)C)C=[NH+]1 | 8 |

| isomer | energy |
|---|---|
| C[C@]12CC(=O)[C@@]1(F)S2 | 0 |
| C=C(C)SC(F)=C=O | 13 |
| CC1=[S+]C(F)=C([O-])C1 | 13 |
| CC(=S)COC#CF | 60 |

| isomer | energy |
|---|---|
| CB/C(=C\CC)CC | 0 |
| B/C(=C\CC)CCC | 11 |
| B[C@H]1C[C@@H](C)[C@@H]1CC | 18 |

| isomer | energy |
|---|---|
| CCC(CC)CN(C)CS | 0 |
| CCC(C)(CC)N(C)CS | 1 |
| CCC(C)(CC)[NH+](C)C[S-] | 14 |

| isomer | energy |
|---|---|
| CCc1cc[nH]c1 | 0 |
| CCC1=CC=NC1 | 13 |
| CCC1C=CN=C1 | 18 |
| C/C=C1\C=CNC1 | 20 |
| C1=CC2(CC2)CN1 | 33 |
| CCC1=C[C]NC1 | 48 |

| isomer | energy |
|---|---|
| C=CNC(=O)C(C)F | 0 |
| C/C=N/C(O)=C(/C)F | 24 |
| C=CN/C(O)=C(/C)F | 29 |
| C/C=[NH+]\C([O-])=C(\C)F | 41 |
| C=C[NH2+]/C([O-])=C(/C)F | 54 |